Calculated reactions, lowest barriers found (electronic energies, gas phase; products apart; closed-shell steps only; from a machine-learned potential)

product, reaction energy, barrier (kcal/mol)

Start: CS[C@@H](C)[C@@H]1CN1
C/N=C/C(C)SC	-14 ± 1	66 ± 1
C=CC1CN1.CS	24 ± 1	72 ± 2  (loss of methanethiol)
CS/C(C)=C/CN	-11 ± 1	83 ± 1

Start: C[C@@H]1PCC[C@H](N)[C@H]1CO
C=C1[C@H](C)PCC[C@@H]1N.O	10 ± 1	74 ± 1  (loss of water)
C=C[C@H](N)[C@@H](CO)[C@H](C)P	29 ± 1	81 ± 2
C[C@H]1[C@@H]2CP1CC[C@@H]2N.O	10 ± 1	87 ± 2  (loss of water)
C=O.C[C@H]1C[C@@H](N)CCP1	19 ± 1	89 ± 1  (loss of formaldehyde)